Lowest calculated barriers found (gas phase, no zero-point energy; reactants and products apart; closed-shell steps only; machine-learned potential)

product, barrier, reaction energy (kcal/mol)

C=C1O[C@H]2C=C[C@@H]1CC2
O=C1C[C@@H]2C=CCC[C@H]12	38.1 ± 0.4	-4.2 ± 0.4
C#C[C@@H]1C=C[C@H](O)CC1	89.0 ± 0.4	22.9 ± 0.4
C1=C[C@]23CC[C@H]1O[C@@H]2C3	109.2 ± 2.0	45.0 ± 0.4

C=NC(O)NS.CC1([SiH3])C=C1
C=NC(O)[NH+]([S-])C1CC1(C)[SiH3]	13.9 ± 0.8	-38.5 ± 0.8
C=N[C@H](O)NS[C@@H]1C[C@]1(C)[SiH3]	29.7 ± 0.8	-54.7 ± 0.8
C=NC(NS)O[SiH3].CC1C=C1	44.5 ± 0.8	-23.5 ± 0.8

C#COC(C)(CC)OS
C=C(CC)OS.C=C=O	30.8 ± 0.6	-10.3 ± 0.6
C/C=C(\C)OS.C=C=O	31.7 ± 0.6	-9.3 ± 0.7

C=C(C)C(C)=C=C(C)COP
C=C(C)/C(C)=C/C(C)=C/OP	65.7 ± 0.8	-10.9 ± 0.8
C=C(COP)C1=C(C)C1(C)C	65.9 ± 0.8	17.2 ± 0.8
C=C(C)C(=C)/C=C(/C)COP	72.5 ± 0.8	-6.4 ± 0.8
C=C=C.CC#CC(C)COP	78.7 ± 0.8	41.5 ± 0.8
CC/C(C)=C(/C)C#CCOP	86.4 ± 0.8	5.6 ± 0.8

C[C@]12CC[C@H](C1)N[C@H]2Cl
C[C@]12C=N[C@H](CC1)C2.Cl	16.0 ± 0.6	15.0 ± 0.6
CC1(C(N)Cl)CC=CC1	75.6 ± 0.7	5.2 ± 0.6
C[C@@]12[CH-][C@@H](CC1)[NH2+][C@H]2Cl	78.6 ± 0.6	70.6 ± 0.6
CC[C@@]1(C)CC=N[C@H]1Cl	98.0 ± 0.6	6.5 ± 0.6
CC[C@@]1(C)C=CN[C@H]1Cl	107.0 ± 2.1	9.2 ± 0.6

CO/C(C#CS)=C(/S)C=O
COC(=C=C=S)/C([SH2+])=C\[O-]	32.3 ± 0.8	27.0 ± 0.7
COC(=C=CS)C(=S)C=O	35.7 ± 0.7	5.7 ± 0.7
CO/C(C=C=[SH+])=C(/[S-])C=O	40.0 ± 2.2	32.3 ± 0.7
C=O.O=CC(S)=C=C=CS	59.1 ± 0.7	20.1 ± 0.7